[1,2] hydrogen shift, calculated barrier and reaction energy (electronic energies, gas phase; closed-shell steps only)

(barrier, reaction energy; kcal/mol)
CCCCN=O>>CCC/C=[NH+]/[O-]  51.0 ± 0.4  -3.7 ± 0.4
C=C(C)CC(N=O)c1ccco1>>C=C(C)C/C(=[NH+]/[O-])c1ccco1  43.1 ± 0.8  -13.0 ± 0.9
COC(C)N=O>>CO/C(C)=[NH+]/[O-]  43.3 ± 0.4  -4.3 ± 0.4
N[C]C1=CC1>>N=CC1=CC1  52.1 ± 0.3  -31.7 ± 0.3
O=NCCCl>>[O-]/[NH+]=C/CCl  52.0 ± 0.3  -3.0 ± 0.3
N#CC(CC(F)(F)F)N=O>>N#C/C(CC(F)(F)F)=[NH+]\[O-]  50.7 ± 0.7  -6.7 ± 0.7
CC(Cl)N=O>>C/C(Cl)=[NH+]\[O-]  50.1 ± 0.3  -4.5 ± 0.3
CNCC1N=C=C(C)O1>>CNCc1[nH+][c-]c(C)o1  37.0 ± 0.6  -30.1 ± 0.6
C#CC(Cc1ccncc1)N=O>>C#CC(Cc1c[c-][nH+]cc1)N=O  89.5 ± 0.8  43.8 ± 0.8
CC(C)N=O>>CC(C)=[NH+][O-]  44.8 ± 0.3  -7.2 ± 0.4